Loss of ethanol: 4 computed examples (electronic energies, gas phase; products apart; closed-shell steps only; ±0.7 kcal/mol)

reaction energy, barrier in kcal/mol
CN/C(=N/SC)C(C)O | CCO.CN=C=NSC | +31.2 | 100.6
CCO[C@H](S)C[C@H](C)F | CC(F)CC=S.CCO | +17.9 | 40.2
CCO[C@H](C)[C@@H](F)CCCl | C/C=C(\F)CCCl.CCO | +15.5 | 73.7
CCO[C@H](C)[C@@H](F)CCCl | C=CC(F)CCCl.CCO | +18.7 | 70.0